Computed reactions, easiest found (electronic energies, gas phase; products apart; closed-shell steps only; machine-learned potential)

CC(=O)CCNC(=O)CC(C)=O
→ C=C(C)O.CC(=O)CCN=C=O: barrier 47 ± 1 kcal/mol, energy change 31 ± 1 kcal/mol
→ CC(=O)/C=C(/O)NCCC(C)=O: barrier 56 ± 1 kcal/mol, energy change 12 ± 1 kcal/mol  ([1,3] hydrogen shift)
→ CC(=O)CC[NH2+]C(=O)/C=C(/C)[O-]: barrier 65 ± 1 kcal/mol, energy change 16 ± 1 kcal/mol  ([1,3] hydrogen shift)
→ C=C(O)CC(=O)NCCC(C)=O: barrier 73 ± 1 kcal/mol, energy change 13 ± 1 kcal/mol  ([1,3] hydrogen shift)
→ CC(=O)CC(=O)NC/C=C(/C)O: barrier 74 ± 1 kcal/mol, energy change 6 ± 1 kcal/mol  ([1,3] hydrogen shift)
→ C=CNC(=O)CC(C)=O.CC=O: barrier 82 ± 1 kcal/mol, energy change 29 ± 1 kcal/mol  (loss of acetaldehyde)
→ CC(=O)CCN=C=O.CC(C)=O: barrier 89 ± 1 kcal/mol, energy change 20 ± 1 kcal/mol  (loss of acetone)
CNC(=O)Cc1ccc(OC)cc1
→ C/N=C(/O)Cc1ccc(OC)cc1: barrier 47 ± 1 kcal/mol, energy change 15 ± 1 kcal/mol  ([1,3] hydrogen shift)
→ C=C1C=CC(OC)=CC1.CN=C=O: barrier 74 ± 1 kcal/mol, energy change 49 ± 1 kcal/mol
→ CN[C@@H]1C=C2C=CC(OC)=C[C@H]2O1: barrier 100 ± 2 kcal/mol, energy change 52 ± 1 kcal/mol
COOCC(=O)NCNC(C)=O
→ C=NC(=O)COOC.CC(=N)O: barrier 46 ± 1 kcal/mol, energy change 46 ± 1 kcal/mol
→ CC(=O)NCN=C=O.COOC: barrier 92 ± 1 kcal/mol, energy change 22 ± 1 kcal/mol
→ C.COOCC(=O)NCN=C=O: barrier 92 ± 1 kcal/mol, energy change 21 ± 1 kcal/mol  (loss of methane)